Addition: 25 computed examples (gas phase, no zero-point energy; relative to separate molecules; closed-shell steps only; from a machine-learned potential)

(barrier, reaction energy; kJ/mol)
- Cl.N=COC(F)(F)F → NC(Cl)OC(F)(F)F: 72 ± 2, -46 ± 2
- CBC.CS(=O)(=O)C=N → CB(C)OS(C)(=O)=CN: 90 ± 3, -64 ± 3
- C=CC(=C)OC.N=CS → CO/C(C)=C/CSC=N: 105 ± 3, -89 ± 3
- C=COC.N=CO → COC(C)NC=O: 108 ± 2, -139 ± 2
- C=P.N=CCCl → C=PC(N)CCl: 136 ± 2, -92 ± 2
- CCC(S)SN.CCCN=C=O → CCCNC(=O)NSC(S)CC: 150 ± 4, -92 ± 4
- C=C1C(=O)C1O.FCC1(S)CC1 → O=C1[C@@H](CSC2(CF)CC2)[C@H]1O: 150 ± 4, -138 ± 4
- CC(=O)O.N=CS → C=C(O)OC(N)S: 156 ± 2, 65 ± 2
- C=P.N=CN → N=CNCP: 159 ± 2, -72 ± 1
- CN.N=CC1CCC1 → CNC(N)C1CCC1: 167 ± 2, -71 ± 2
- C1=CCC=C1.N=COC(F)(F)F → N=C(OC(F)(F)F)C1C=CCC1: 174 ± 4, -104 ± 4
- N.N=CCCO → NC(N)CCO: 176 ± 2, -39 ± 2
- C=CC(=C)OC.N=CF → C/C=C(\CC(=N)F)OC: 177 ± 3, -108 ± 3
- C=CC(=C)C.CC#CC=N → C=C=C(C)C/C(C=N)=C/C: 182 ± 3, -95 ± 3
- C1=CCC=C1.N=CC=O → N=CCOC1C=CC=C1: 188 ± 3, 2 ± 3
- CC(=O)OC=N.[SiH4] → CC(=O)OCN[SiH3]: 206 ± 2, -149 ± 2
- CS.N#CCC=N → CSC(=N)CC=N: 214 ± 2, -47 ± 2
- C#CCC=N.NO → C=C(CC=N)ON: 216 ± 2, -134 ± 2
- N=CC(F)F.c1ccncc1 → N=C(C(F)F)C1C=CCC=N1: 231 ± 3, 22 ± 3
- N#Cc1ccc(C=N)cc1.O=CO → N#CC1=CCC(C=N)=CC1C(=O)O: 247 ± 4, 21 ± 4
- CC(C)(C)C=N.CS → CSNCC(C)(C)C: 247 ± 9, -31 ± 2
- C#C/C(C)=C\Cl.O[C@@H]1C[C@]1(O)Br → CC(=C=CO[C@]1(Br)C[C@H]1O)CCl: 251 ± 4, -55 ± 4
- C=C/C=C/OC.COC=N → CO/C=C/C(C)COC=N: 253 ± 9, -89 ± 3
- Cl.N=Cc1ccc(F)cc1 → N=CC1=C[C@@H](Cl)[C@H](F)C=C1: 255 ± 3, 79 ± 3
- C=C/C=C/OC.N=CB(O)O → CO/C=C/CC/N=C\B(O)O: 380 ± 3, -30 ± 3